Lowest calculated barriers found (gas phase, no zero-point energy; reactants and products apart; closed-shell steps only; machine-learned potential)

{"reactant": "CN/C(=C\\CO)C(N)=S", "reactions_kcal_mol": [{"product": "C/[NH+]=C(\\CCO)C(=N)[S-]", "reaction_energy": 6.7, "barrier": 33.5, "error": 0.6, "type": "[1,4] hydrogen shift"}, {"product": "C=C/C(=N/C)C(N)=S.O", "reaction_energy": 11.5, "barrier": 39.3, "error": 0.7, "type": "loss of water"}, {"product": "C/[NH+]=C(/CCO)C(=N)[S-]", "reaction_energy": 7.9, "barrier": 62.4, "error": 0.6, "type": "[1,4] hydrogen shift"}, {"product": "C=C=C(NC)C(N)=S.O", "reaction_energy": 21.0, "barrier": 73.2, "error": 0.6, "type": "loss of water"}]}
{"reactant": "CB1N2NN=COC12Br", "reactions_kcal_mol": [{"product": "CB(Br)C1=NNN=CO1", "reaction_energy": -42.4, "barrier": 17.0, "error": 0.6}, {"product": "CB1OC=NNN1[C]Br", "reaction_energy": -31.6, "barrier": 25.1, "error": 0.6}, {"product": "CB=N[C@@]1(Br)O[C@H]1N=N", "reaction_energy": -14.9, "barrier": 45.1, "error": 0.6}]}
{"reactant": "C[C@@]1(CN)CO[C@]1(C)F", "reactions_kcal_mol": [{"product": "C/C(F)=C(\\C)CN.C=O", "reaction_energy": 22.8, "barrier": 70.1, "error": 0.7, "type": "retro-[2+2] cycloaddition"}, {"product": "C=N.C[C@H]1CO[C@]1(C)F", "reaction_energy": 24.4, "barrier": 107.6, "error": 0.7}]}
{"reactant": "CC#CC(C)OCCl", "reactions_kcal_mol": [{"product": "CC=C=CC.O=CCl", "reaction_energy": 4.4, "barrier": 45.6, "error": 0.6}, {"product": "C=O.CC=C=C(C)Cl", "reaction_energy": 15.6, "barrier": 48.9, "error": 0.6, "type": "loss of formaldehyde"}, {"product": "C=O.CC#CC(C)Cl", "reaction_energy": 15.0, "barrier": 65.0, "error": 0.6, "type": "loss of formaldehyde"}, {"product": "C=C=C=CC.OCCl", "reaction_energy": 27.0, "barrier": 76.4, "error": 0.6}]}
{"reactant": "C=C/C(=C/CC)OCCC", "reactions_kcal_mol": [{"product": "CCCOC1=CCC1CC", "reaction_energy": 5.0, "barrier": 42.4, "error": 0.4, "type": "ring closure (ring of 4)"}, {"product": "CC/C=C1/CCCCCO1", "reaction_energy": -15.5, "barrier": 97.0, "error": 0.5}]}
{"reactant": "C[C@@H]1CCO[C@]1(CN)OCl", "reactions_kcal_mol": [{"product": "C=N.CC1CCOC1=O.Cl", "reaction_energy": -23.5, "barrier": 33.1, "error": 2.1}, {"product": "C[C@@H]1CCO[C@@](Cl)(CN)O1", "reaction_energy": -38.0, "barrier": 35.8, "error": 0.8}, {"product": "CC(CCO)/C(=C\\N)OCl", "reaction_energy": 18.3, "barrier": 76.0, "error": 0.7}, {"product": "C=C[C@@H](C)[C@@](O)(CN)OCl", "reaction_energy": 8.5, "barrier": 87.6, "error": 0.7}]}
{"reactant": "CC#CC1(O)CN(O)CO1", "reactions_kcal_mol": [{"product": "CC#CC(=O)CN(O)CO", "reaction_energy": 1.8, "barrier": 44.5, "error": 0.7}, {"product": "CC=C=C(O)CN(O)C=O", "reaction_energy": -8.5, "barrier": 56.0, "error": 0.7}, {"product": "CC#CC1(O)C=NCO1.O", "reaction_energy": -25.4, "barrier": 60.2, "error": 0.7, "type": "loss of water"}, {"product": "CC#C/C(O)=C/N(O)CO", "reaction_energy": 9.5, "barrier": 70.0, "error": 0.7}, {"product": "CC#CC1=CN(O)CO1.O", "reaction_energy": 15.1, "barrier": 70.7, "error": 0.7, "type": "loss of water"}, {"product": "CC#CC(C)(O)OCN=O", "reaction_energy": 17.6, "barrier": 108.7, "error": 0.7}]}
{"reactant": "C=C1ON1CC.C=N/C(N)=C\\N", "reactions_kcal_mol": [{"product": "C=NC(=N)[C@@H](N)[C@@]1(C)ON1CC", "reaction_energy": -36.0, "barrier": 37.1, "error": 0.8, "type": "addition"}]}
{"reactant": "C[C@@H]1N=NCC[C@]1(F)C(=O)O", "reactions_kcal_mol": [{"product": "C=C(F)C(=O)O.C=N/N=C/C", "reaction_energy": 31.3, "barrier": 59.5, "error": 0.8, "type": "retro-[4+2] cycloaddition"}, {"product": "C[C@@H]1N2N=CC[C@]1(F)C2(O)O", "reaction_energy": 28.4, "barrier": 61.8, "error": 0.8}, {"product": "C.O=C(O)C1(F)C=NN=CC1", "reaction_energy": 17.5, "barrier": 76.2, "error": 0.8, "type": "loss of methane"}, {"product": "C/C=N/N1CCC(F)=C(O)O1", "reaction_energy": 57.7, "barrier": 77.6, "error": 0.8, "type": "[3,3] sigmatropic shift"}, {"product": "C[C@@H]1N=NCC[C@H]1F.O=C=O", "reaction_energy": -7.3, "barrier": 79.1, "error": 0.8, "type": "loss of carbon dioxide"}]}
{"reactant": "S=C(Cl)C1C[SiH2]1", "reactions_kcal_mol": [{"product": "S=C=CC[SiH2]Cl", "reaction_energy": -36.3, "barrier": 23.1, "error": 0.5}, {"product": "ClC1=C[SiH2]CS1", "reaction_energy": -26.8, "barrier": 38.5, "error": 2.0, "type": "[1,3] shift of a group"}, {"product": "S/C(Cl)=C1/C[SiH2]1", "reaction_energy": 15.4, "barrier": 56.4, "error": 0.4, "type": "[1,3] hydrogen shift"}]}
{"reactant": "C=CC[C@@H]([SiH3])[C@@H](C)F", "reactions_kcal_mol": [{"product": "C[C@@H](F)[C@H]1CCC[SiH2]1", "reaction_energy": -24.2, "barrier": 58.5, "error": 0.6}, {"product": "C=CC.CC(F)C=[SiH2]", "reaction_energy": 40.0, "barrier": 65.6, "error": 0.6, "type": "loss of propene"}]}
{"reactant": "CC/C(NS)=C(\\C)PC", "reactions_kcal_mol": [{"product": "CCC(=N)/C(C)=P/C.S", "reaction_energy": 3.3, "barrier": 40.8, "error": 0.7, "type": "loss of hydrogen sulfide"}, {"product": "CC/C(=N\\S)C(C)PC", "reaction_energy": -5.6, "barrier": 47.6, "error": 0.7}, {"product": "C.CC/C(=N\\S)C(C)=P", "reaction_energy": 12.4, "barrier": 57.7, "error": 0.6, "type": "loss of methane"}, {"product": "C.C=C(NS)C(=C)PC", "reaction_energy": 20.3, "barrier": 81.8, "error": 2.1, "type": "loss of methane"}, {"product": "CC.CPC(C)=C=NS", "reaction_energy": 26.1, "barrier": 104.7, "error": 0.7, "type": "loss of ethane"}]}